Calculated reactions, lowest barriers found (gas phase, no zero-point energy; relative to separate molecules; products apart, ions in contact; closed-shell steps only)

C/N=C(\C)OCN=S
1. CNC1(C)OC=NS1; activation energy 0.93 ± 0.09 eV; ΔE = -1.48 ± 0.09 eV
2. C/N=C(\C)O/C=N/S; activation energy 2.15 ± 0.09 eV; ΔE = -0.77 ± 0.09 eV

* * *

O=CO
1. O.[C-]#[O+]; activation energy 3.11 ± 0.01 eV; ΔE = 0.39 ± 0.01 eV
2. O=C=O.[H][H]; activation energy 3.28 ± 0.01 eV; ΔE = 0.09 ± 0.01 eV

* * *

C/N=N\CNC.CP/C=C(/C)O
1. C/N=[NH+]\CNC.CP/C=C(/C)[O-]; activation energy 1.14 ± 0.04 eV; ΔE = 1.06 ± 0.04 eV

* * *

BC(=C)C#CO.FC12CC1=N2
1. B[C@@]1(C#CO)C[C@@]12CC(F)=N2; activation energy 0.01 ± 0.03 eV; ΔE = -2.71 ± 0.03 eV
2. BC(=C)C#COC1CC(F)=N1; activation energy 0.36 ± 0.04 eV; ΔE = -2.80 ± 0.03 eV

* * *

CCN(N)C=C=C(C)C=S
1. C#CC(C)C=S.CCN=N; activation energy 2.34 ± 0.03 eV; ΔE = 1.07 ± 0.03 eV
2. C/C(C=S)=C/C=N\N.C=C; activation energy 2.41 ± 0.03 eV; ΔE = 0.05 ± 0.03 eV
3. CCN([NH3+])C#C/C(C)=C\[S-]; activation energy 2.80 ± 0.03 eV; ΔE = 2.58 ± 0.03 eV
4. C=C(C=S)/C=C/N(N)CC; activation energy 3.05 ± 0.03 eV; ΔE = -0.46 ± 0.03 eV

* * *

CBC.c1coc(C2CC2)c1
1. CB(C)C1C=C(C2CC2)OC1; activation energy 0.57 ± 0.03 eV; ΔE = -0.68 ± 0.03 eV
2. CB(C)C1(C2CC2)CC=CO1; activation energy 0.66 ± 0.03 eV; ΔE = -0.55 ± 0.03 eV
3. CBC[C@@H]1C=C[C@@H](C2CC2)O1; activation energy 2.08 ± 0.04 eV; ΔE = -0.05 ± 0.03 eV
4. CBCC1C=CO/C1=C/CC; activation energy 2.70 ± 0.09 eV; ΔE = -0.49 ± 0.03 eV